Calculated reactions (gas phase, no zero-point energy; relative to separate molecules; closed-shell steps only; machine-learned potential)

C=CO.CC=N
→ CC(N)CC=O: Ea = 61 ± 2 kJ/mol
→ C=COC(C)N: Ea = 113 ± 2 kJ/mol
→ CCNCC=O: Ea = 157 ± 2 kJ/mol
→ C=CNC(C)O: Ea = 165 ± 2 kJ/mol
→ C/C=N/C(C)O: Ea = 201 ± 2 kJ/mol

* * *

N=CCB(O)O.O
→ NC(O)CB(O)O: Ea = 206 ± 2 kJ/mol
→ N=C(O)CB(O)O.[H][H]: Ea = 387 ± 2 kJ/mol
→ CB(O)O.N=CO: Ea = 391 ± 2 kJ/mol
→ ONCCB(O)O: Ea = 401 ± 2 kJ/mol

* * *

CC(=N)C1CC1.O
→ CC(N)(O)C1CC1: Ea = 172 ± 2 kJ/mol
→ CC(=N)C(C)CO: Ea = 340 ± 2 kJ/mol
→ C.N=C(O)C1CC1: Ea = 380 ± 2 kJ/mol
→ C[C]N.OC1CC1: Ea = 489 ± 2 kJ/mol
→ CC(=N)[C@H]1C[C@H]1O.[H][H]: Ea = 489 ± 2 kJ/mol

* * *

C#CCC(C)=N.O
→ C#CCC(C)(N)O: Ea = 174 ± 2 kJ/mol
→ C=C(O)CC(C)=N: Ea = 220 ± 2 kJ/mol

* * *

O=c1cc(CCO)oc2ccccc12
→ C=O.Cc1cc(=O)c2ccccc2o1: Ea = 392 ± 2 kJ/mol

* * *

CN(C)c1cc(=O)c2ccccc2o1
→ CN(C)C(=C=C=O)Oc1ccccc1: Ea = 478 ± 4 kJ/mol